Calculated reaction path (gas phase, no zero-point energy; ±3 kJ/mol)

C/C=C1/[C@H](O)N1[C@](C)(N)CO → C/C=C1\NC1O.CC(=N)CO

25
reactant, positions in Å
C -1.180 2.679 -0.320
C -0.167 2.321 0.718
C 0.581 1.230 0.674
C 1.575 0.310 1.181
O 2.940 0.532 1.218
N 0.934 0.124 -0.128
C 0.093 -1.044 -0.416
C 1.001 -2.264 -0.381
N -0.486 -0.780 -1.735
C -1.085 -1.237 0.549
O -2.099 -0.283 0.357
H -1.082 3.724 -0.614
H -1.063 2.056 -1.205
H -2.190 2.533 0.065
H -0.039 2.974 1.571
H 1.297 -0.368 1.978
H 3.143 1.184 0.542
H 1.361 -2.459 0.630
H 0.463 -3.145 -0.727
H 1.863 -2.097 -1.025
H -0.818 -1.643 -2.151
H 0.235 -0.403 -2.335
H -1.473 -2.253 0.404
H -0.742 -1.163 1.582
H -2.068 -0.080 -0.588

25
transition state, 235 kJ/mol above the reactant
C -1.209 2.652 -0.085
C -0.080 2.250 0.805
C 0.638 1.148 0.667
C 1.793 0.319 0.903
O 3.078 0.694 0.622
N 0.827 0.052 -0.233
C -0.076 -1.196 -0.455
C 0.767 -2.425 -0.192
N -0.369 -0.870 -1.817
C -1.311 -1.135 0.452
O -2.240 -0.241 -0.092
H -1.095 3.699 -0.369
H -1.245 2.031 -0.974
H -2.159 2.543 0.436
H 0.195 2.903 1.624
H 1.764 -0.460 1.652
H 3.062 1.540 0.164
H 0.945 -2.586 0.874
H 0.239 -3.296 -0.578
H 1.725 -2.347 -0.706
H -0.290 -1.687 -2.412
H 0.795 0.098 -1.375
H -1.719 -2.151 0.517
H -1.051 -0.815 1.466
H -1.991 -0.270 -1.047

25
product, 44 kJ/mol relative to the reactant
C -0.589 2.178 -0.158
C 0.293 1.979 1.033
C 1.302 1.123 1.065
C 2.507 0.572 1.626
O 3.656 1.340 1.714
N 1.986 0.158 0.284
C -1.170 -1.548 -1.118
C -0.013 -2.474 -0.904
N -1.596 -1.107 -2.233
C -1.900 -1.081 0.115
O -2.972 -0.233 -0.192
H -0.528 3.206 -0.521
H -0.305 1.510 -0.970
H -1.631 1.975 0.088
H 0.101 2.559 1.927
H 2.515 -0.228 2.351
H 3.432 2.242 1.474
H 0.790 -1.936 -0.397
H -0.309 -3.311 -0.273
H 0.358 -2.858 -1.852
H -1.055 -1.476 -3.012
H 2.532 0.567 -0.469
H -2.256 -1.963 0.657
H -1.182 -0.570 0.767
H -2.973 -0.177 -1.160

Changing bonds at start, saddle and product (Å; atoms numbered as listed): N6–C7 1.47, 1.56, 3.85; N9–H22 1.01, 1.58, 4.79; N6–H22 2.38, 1.14, 1.02